Calculated reaction energies (gas phase, no zero-point energy; reactants and products apart; closed-shell steps only; from a machine-learned potential, ±0.7 kcal/mol)

**CCC(N)(CNC)COC**

| product | reaction energy (kcal/mol) |
|---|---|
| C=C.CNC[C-]([NH3+])COC | 83 |
| CCC(=N)COC.CNC | 19 |

**O=C(O)N(S)c1ccc(F)cc1**

| product | reaction energy (kcal/mol) |
|---|---|
| Fc1ccc(NS)cc1.O=C=O | -4 |
| O=C1O[C@@H]2C=C(F)C=C[C@H]2N1S | 32 |

**CC(C)(C)N(CF)C(=O)O**

| product | reaction energy (kcal/mol) |
|---|---|
| CC(C)(C)NCF.O=C=O | -1 |
| C=C(C)C.OC(O)=NCF | 35 |
| C=C(C)C.O=C(O)NCF | 16 |
| CC(C)(C)/N=C(\O)OCF | 23 |
| CC(C)(C)N=C=O.OCF | 24 |

**COCC[C+](C)B(O)O**

| product | reaction energy (kcal/mol) |
|---|---|
| C=C(CC[OH+]C)B(O)O | -24 |
| C=[O+]CCC(C)B(O)O | -7 |
| C/[O+]=C/C(C)(C)B(O)O | -27 |
| C=[O+]CC(C)(C)B(O)O | -13 |

**C/C(S)=C/Cl.CSC(C)=N**

| product | reaction energy (kcal/mol) |
|---|---|
| C=C(S)[C@@H](Cl)[C@@](C)(N)SC | -6 |
| C=C(NC(C)(S)CCl)SC | -6 |
| CS[C@@](C)(S)[C@@H](Cl)C(C)=N | -13 |

**CN(C)NC(=O)O**

| product | reaction energy (kcal/mol) |
|---|---|
| CN(C)N.O=C=O | 3 |
| CN(C)N=C(O)O | 12 |
| C=NC.N=C(O)O | 12 |
| CN(C)N=C=O.O | 28 |
| C=NC.NC(=O)O | -7 |